Computed reactions and their energies (electronic energies, gas phase; relative to separate molecules; products apart, ions in contact; closed-shell steps only)

product, reaction energy (kcal/mol)

**C=CN=C=CC.Cc1[nH]cnc1Br**
CC=C=N[C@@H]1C[C@@]2(C)N[C@@H]1N=C2Br	-9.7 ± 0.9
CC=C=[N+]=CC.Cc1[n-]cnc1Br	33.1 ± 1.1
C=C1NC=[N+]=C1Br.C=C[N-]/C=C\C	26.5 ± 2.2
C/C=C(\N=C\C)c1nc(Br)c(C)[nH]1	-42.9 ± 0.9
**FC1(CS)CO1.NC(=C=O)NO**
N/C(NO)=C(\O)SCC1(F)CO1	-29.8 ± 0.8
N[C@@H](NO)C(=O)SC[C@@]1(F)CO1	-40.0 ± 0.8
**C=NC(C)(N)O.C=NCSCF**
CC(N)(O)NCC/N=C/SCF	-27.1 ± 0.8
C=NC(C)(N)OCNCSCF	-13.3 ± 0.8
C=N.CC(N)(O)/N=C/CSCF	-6.4 ± 0.8
**C/N=C1/CNSCC1=S**
C=NC1=C(S)CSNC1	1.9 ± 0.6
C=C(S)/C(CN=S)=N\C	32.9 ± 2.1
C=N[C@@]12CNSC[C@@H]1S2	-1.3 ± 0.6
C/N=C1/CN2SCC12S	27.7 ± 0.6
C/N=C1/CNSC=C1S	0.2 ± 0.6
CNC1=CNSCC1=S	-5.5 ± 0.6
CNC12CN1SCC2=S	13.9 ± 0.6
**CC(C)(O)C(=S)COC=N**
C=C(S)C(C)(C)O.N=C=O	-8.0 ± 0.7
CC(C)(O)C1=COC(N)S1	-8.9 ± 0.7
C#N.CC(C)(O)C(=S)CO	8.8 ± 0.7
CC(C)(O)/C(S)=C/OC=N	0.2 ± 0.7
C=C(C)O.N=COCC=S	24.9 ± 0.7
C=C(C)C(=S)COC=N.O	14.5 ± 0.7
C.CC(=O)C(=S)COC=N	10.3 ± 0.7
**CC#CCC(=O)/C=C(/[O-])COC(C)=O**
CC#CCC(=O)/C(=C/[O-])COC(C)=O	-0.5 ± 0.6